Reactions found by calculation (gas phase, no zero-point energy; reactants and products apart; closed-shell steps only; ±0.03 eV)

reactant: [O-]C(c1ccc(C(F)(F)F)c[cH:2]1)=[CH2:1]
product: O=C(c1ccc(C(F)(F)F)c[c-:2]1)[CH3:1]
bonds: broken C2–H3; formed C1–H3
barrier: 1.86 eV
reaction energy: 0.99 eV

reactant: [O-]C(c1cc[c:2](C(F)(F)F)cc1)=[CH2:1]
product: [O-]C1=C2C=C[C:2](C(F)(F)F)(C=C2)[CH2:1]1
bonds: formed C1–C2
barrier: 3.63 eV
reaction energy: 2.59 eV

reactant: [O-][C:2](=[CH2:1])[c:3]1ccc(C(F)(F)F)cc1
product: [O-]/[CH:2]=[CH:1]\[c:3]1ccc(C(F)(F)F)cc1
bonds: broken C1–H4, C2–C3; formed C1–C3, C2–H4
barrier: 4.41 eV
reaction energy: -0.44 eV

* * *

reactant: CO[S:1](C)(=O)=[O:2].O[CH:4]=[O:3]
product: CO[S:1]1(C)(=O)[O:2][CH:4](O)[O:3]1
bonds: formed S1–O3, O2–C4
barrier: 1.89 eV
reaction energy: 1.81 eV

reactant: COS(=O)([CH3:1])=[O:2].O[CH:4]=[O:3]
product: COS(=O)(=[CH2:1])[O:2][CH:4](O)[OH:3]
bonds: broken C1–H5; formed O2–C4, H5–O3
barrier: 2.22 eV
reaction energy: 2.10 eV

reactant: C[O:1][S:2](C)(=O)=O.O=C[OH:3]
product: C[OH:1].C[S:2](=O)(=O)[O:3]C=O
bonds: broken O1–S2, O3–H4; formed O1–H4, S2–O3
barrier: 2.74 eV
reaction energy: 0.56 eV

reactant: CO[S:1](C)(=O)=[O:2].O=[CH:3][OH:4]
product: CO[S:1](C)(=O)([O:2][CH:3]=O)[OH:4]
bonds: broken C3–O4; formed S1–O4, O2–C3
barrier: 2.79 eV
reaction energy: 2.14 eV

reactant: COS(=O)(=O)[CH3:1].O[CH:3]=[O:2]
product: COS(=O)(=O)[CH2:1][CH:3](O)[OH:2]
bonds: broken C1–H4; formed C1–C3, H4–O2
barrier: 3.08 eV
reaction energy: 0.00 eV

* * *

reactant: C#CC(=C)/C(=C(\N)C#[CH:2])[SH:1]
product: C#CC(=C)C(C(N)=C=[CH2:2])=[S:1]
bonds: broken S1–H3; formed C2–H3
barrier: 1.35 eV
reaction energy: -0.17 eV

reactant: C#C/C(=C(\S)C(C#[CH:1])=[CH2:2])[NH2:3]
product: C#CC1=C(S)C([CH3:2])=C=[CH:1][NH:3]1
bonds: broken N3–H4; formed C1–N3, C2–H4
barrier: 2.79 eV
reaction energy: -0.33 eV

* * *

reactant: C[C@@]1(N)B[C@@H:1]2C=CN[N:2]2C1
product: CC1(N)[BH-]=[C:1]2C=CN[NH+:2]2C1
bonds: broken C1–H3; formed N2–H3
barrier: 2.30 eV
reaction energy: 0.48 eV

reactant: C[C@@]1(N)B[C@@H]2C=C[NH:1][N:2]2[CH2:3]1
product: CC(N)(BC1C=C[N:1]=[N:2]1)[CH3:3]
bonds: broken N1–H4, N2–C3; formed C3–H4
barrier: 4.35 eV
reaction energy: -0.28 eV